Calculated start, saddle point and product (gas phase, electronic energies; machine-learned potential, ±0.6 kcal/mol)

CCC(N)(C#N)N=O → CCC1(C#N)NN1O

Reactant (Å):
C -0.42 -0.82 -1.57
C 0.64 -0.32 -0.60
C 0.08 0.46 0.57
N 1.14 0.97 1.40
C -0.92 -0.33 1.32
N -1.69 -0.96 1.92
N -0.55 1.72 -0.03
O -1.66 1.95 0.36
H -0.98 0.01 -2.00
H 0.04 -1.38 -2.38
H -1.13 -1.48 -1.06
H 1.34 0.35 -1.11
H 1.22 -1.16 -0.20
H 0.81 1.29 2.30
H 1.86 0.27 1.55

Transition state (Å), 61 kcal/mol above it:
C -0.32 -0.97 -1.60
C 0.69 -0.43 -0.59
C 0.04 0.34 0.53
N 0.93 1.09 1.39
C -0.97 -0.46 1.25
N -1.75 -1.10 1.81
N -0.45 1.66 0.06
O -1.00 2.24 1.07
H -0.89 -0.15 -2.04
H 0.20 -1.49 -2.40
H -1.01 -1.66 -1.13
H 1.39 0.25 -1.07
H 1.27 -1.25 -0.15
H -0.19 1.85 1.81
H 1.85 0.67 1.51

Product (Å), at +20 kcal/mol:
C -0.39 -1.04 -1.55
C 0.72 -0.58 -0.61
C 0.18 0.21 0.55
N 1.01 1.14 1.30
C -0.83 -0.45 1.35
N -1.65 -1.01 1.96
N 0.04 1.65 0.33
O -1.03 2.24 1.03
H -0.95 -0.19 -1.93
H 0.04 -1.57 -2.40
H -1.08 -1.71 -1.04
H 1.42 0.08 -1.14
H 1.28 -1.43 -0.22
H -0.89 2.02 1.96
H 1.92 1.22 0.86

Changing bonds at start, saddle and product (Å; atoms numbered as listed): N4–H14 1.01, 1.42, 2.20; N4–N7 2.34, 2.00, 1.47; O8–H14 3.21, 1.17, 0.97